Calculated reaction energies (gas phase, no zero-point energy; reactants and products apart; ±0.03 eV)

Reactant: C=N[C@H](O)O[C@@H](C)CC
Product: C=N.CCC(C)OC=O
Reaction energy: -0.02 eV

Reactant: C=N[C@H](O)O[C@@H](C)CC
Product: C=NC=O.CCC(C)O
Reaction energy: 0.44 eV

* * *

Reactant: CB(N)S.CNC#CNO
Product: CNC([C]NO)SB(C)N
Reaction energy: -0.75 eV

Reactant: CB(N)S.CNC#CNO
Product: CN[C]C(NO)SB(C)N
Reaction energy: -0.72 eV

Reactant: CB(N)S.CNC#CNO
Product: CN/C=C(\NO)NB(C)S
Reaction energy: -1.77 eV

* * *

Reactant: CC[C@H](N)S[C@H](C)SO
Product: CC(S)SO.CCC=N
Reaction energy: 0.85 eV

Reactant: CC[C@H](N)S[C@H](C)SO
Product: CCC(N)SC(C)=S.O
Reaction energy: -0.38 eV

Reactant: CC[C@H](N)S[C@H](C)SO
Product: CC.CC(SO)SC=N
Reaction energy: 0.79 eV

* * *

Reactant: COC(C)(O[SiH3])C(C)C
Product: CC(=O)C(C)C.CO[SiH3]
Reaction energy: 0.44 eV

Reactant: COC(C)(O[SiH3])C(C)C
Product: C=C(OC)C(C)C.O[SiH3]
Reaction energy: 0.78 eV

Reactant: COC(C)(O[SiH3])C(C)C
Product: C=C(O[SiH3])C(C)C.CO
Reaction energy: 0.95 eV

Reactant: COC(C)(O[SiH3])C(C)C
Product: COC(C)([SiH2]O)C(C)C
Reaction energy: -0.17 eV

Reactant: COC(C)(O[SiH3])C(C)C
Product: C[SiH2]OC(C)(O)C(C)C
Reaction energy: -1.01 eV